Easiest reactions found, calculated (electronic energies, gas phase; products apart; closed-shell steps only)

NC1CCCC1=O
- O[C@]12CCC[C@H]1N2: activation energy 258 ± 2 kJ/mol, reaction energy +85 ± 2 kJ/mol
- N.O=C1C=CCC1: activation energy 298 ± 2 kJ/mol, reaction energy +44 ± 2 kJ/mol  (loss of ammonia)
- NC1CCC=C1O: activation energy 313 ± 2 kJ/mol, reaction energy +36 ± 2 kJ/mol  ([1,3] hydrogen shift)
- N=CCCC[C]O: activation energy 332 ± 2 kJ/mol, reaction energy +290 ± 2 kJ/mol
- N[C@H]1CC[C@@H]1C=O: activation energy 335 ± 2 kJ/mol, reaction energy +104 ± 2 kJ/mol
- NC1=C(O)CCC1: activation energy 341 ± 2 kJ/mol, reaction energy +32 ± 2 kJ/mol  ([1,3] hydrogen shift)
- NCCCC=C=O: activation energy 356 ± 2 kJ/mol, reaction energy +102 ± 2 kJ/mol
- CCCC=N.[C-]#[O+]: activation energy 364 ± 2 kJ/mol, reaction energy +74 ± 2 kJ/mol  (loss of carbon monoxide)
- O=C1CCCCN1: activation energy 409 ± 2 kJ/mol, reaction energy -59 ± 2 kJ/mol
- N[C@H]1[C@@H]2CC[C@]12O: activation energy 412 ± 9 kJ/mol, reaction energy +179 ± 2 kJ/mol
- CCCC(=O)C=N: activation energy 439 ± 2 kJ/mol, reaction energy +55 ± 2 kJ/mol

CS(=O)(=O)C1CCCC1=O
- CS1(=O)=CCCCC(=O)O1: activation energy 221 ± 3 kJ/mol, reaction energy +192 ± 3 kJ/mol  ([1,3] shift of a group)
- CS(=O)(O)=C1CCCC1=O: activation energy 229 ± 3 kJ/mol, reaction energy +146 ± 3 kJ/mol  ([1,3] hydrogen shift)
- CS(=O)(=O)C1CCC=C1O: activation energy 237 ± 3 kJ/mol, reaction energy +34 ± 3 kJ/mol
- CS(=O)(=O)C1=C(O)CCC1: activation energy 264 ± 3 kJ/mol, reaction energy +16 ± 3 kJ/mol
- C=S(=O)(O)C1CCCC1=O: activation energy 270 ± 3 kJ/mol, reaction energy +184 ± 3 kJ/mol  ([1,3] hydrogen shift)
- CS(=O)(O)=CCCC=C=O: activation energy 297 ± 3 kJ/mol, reaction energy +295 ± 3 kJ/mol
- CS1(=O)(O)C2CC(=O)C1C2: activation energy 367 ± 3 kJ/mol, reaction energy +272 ± 3 kJ/mol
- CCCC(=C=O)S(C)(=O)=O: activation energy 374 ± 3 kJ/mol, reaction energy +90 ± 3 kJ/mol
- C=CCC(=O)C=S(C)(=O)O: activation energy 392 ± 3 kJ/mol, reaction energy +230 ± 3 kJ/mol

O=C1[C@@H](CF)CC[C@H]1CO
- C=O.OC1=CCCC1CF: activation energy 172 ± 3 kJ/mol, reaction energy +137 ± 3 kJ/mol  (loss of formaldehyde)
- C=C1CCC(CO)C1=O.F: activation energy 253 ± 3 kJ/mol, reaction energy +43 ± 3 kJ/mol  (loss of hydrogen fluoride)
- O=CC(CO)CC/C=C/F: activation energy 338 ± 3 kJ/mol, reaction energy +115 ± 3 kJ/mol
- OCC1CCC(CF)=C1O: activation energy 342 ± 3 kJ/mol, reaction energy +39 ± 3 kJ/mol  ([1,3] hydrogen shift)
- O=C=C(CO)CCCCF: activation energy 347 ± 3 kJ/mol, reaction energy +105 ± 3 kJ/mol
- O=C=C(CF)CCCCO: activation energy 359 ± 3 kJ/mol, reaction energy +108 ± 3 kJ/mol
- O=C1C[C@@H](F)CC[C@H]1CO: activation energy 367 ± 3 kJ/mol, reaction energy -25 ± 3 kJ/mol
- C=CC(CF)/C(O)=C/CO: activation energy 396 ± 9 kJ/mol, reaction energy +126 ± 3 kJ/mol
- C=O.O=C1CCCC1CF: activation energy 414 ± 3 kJ/mol, reaction energy +90 ± 3 kJ/mol  (loss of formaldehyde)

O=C(O)CC1CCCC1=O
- O=C1C[C@H]2CCC[C@@]2(O)O1: activation energy 178 ± 2 kJ/mol, reaction energy -3 ± 2 kJ/mol
- OC1=C[C@H]2CCC[C@@]2(O)O1: activation energy 217 ± 2 kJ/mol, reaction energy +94 ± 2 kJ/mol
- OC1(O)CC2=C(CCC2)O1: activation energy 227 ± 2 kJ/mol, reaction energy +106 ± 2 kJ/mol
- O=C1CCCC1C=C(O)O: activation energy 312 ± 2 kJ/mol, reaction energy +89 ± 2 kJ/mol  ([1,3] hydrogen shift)
- O=C(O)CC1CCC=C1O: activation energy 322 ± 2 kJ/mol, reaction energy +49 ± 2 kJ/mol  ([1,3] hydrogen shift)
- CC1CCCC1=O.O=C=O: activation energy 323 ± 2 kJ/mol, reaction energy -18 ± 2 kJ/mol  (loss of carbon dioxide)
- O=C(O)CC1=C(O)CCC1: activation energy 328 ± 2 kJ/mol, reaction energy +37 ± 2 kJ/mol  ([1,3] hydrogen shift)
- O.O=C=CC1CCCC1=O: activation energy 339 ± 2 kJ/mol, reaction energy +164 ± 2 kJ/mol  (loss of water)
- CCCC(=C=O)CC(=O)O: activation energy 356 ± 2 kJ/mol, reaction energy +104 ± 2 kJ/mol
- O=CCC/C=C/CC(=O)O: activation energy 381 ± 2 kJ/mol, reaction energy +102 ± 2 kJ/mol
- CCCC1CC(=O)OC1=O: activation energy 422 ± 2 kJ/mol, reaction energy -4 ± 2 kJ/mol